Loss of ammonia, calculated barrier and reaction energy (gas phase, no zero-point energy; products apart; closed-shell steps only; ±3 kJ/mol)

barrier, reaction energy in kJ/mol
C=N/C=C(/C)CC(N)N>>C=N/C=C(/C)CC=N.N  243  54
CC1=CCC1(N)N>>CC1=CCC1=N.N  245  46
C[C@H](N)[C@@H](F)C=O>>C/C=C(/F)C=O.N  248  63
NC(N)C1COC1>>N.N=CC1COC1  230  58
C[C@H](N)[C@H](CS)CNC=O>>C/C=C(\CS)CNC=O.N  313  63
CCC1(N)NCCCO1>>CCC1=NCCCO1.N  244  29
C[C@H](CO)[C@@](C)(N)CF>>C=C(CF)C(C)CO.N  334  82
NOC=C(CCO)CCO>>N.O=C=C(CCO)CCO  313  -116
CC(N)(N)CC(O)O>>CC(=N)CC(O)O.N  222  51
CP(C(N)ON)C(C)(N)N>>CC(=N)P(C)C(N)ON.N  239  48
NC1(Cl)C=CCC1>>ClC1=CC=CC1.N  259  73
CC(C)/C=C/N(C)N>>C=N/C=C/C(C)C.N  307  -36